Computed reactions, easiest found (electronic energies, gas phase; reactants and products apart; closed-shell steps only)

From CC=O

| product | barrier (kJ/mol) | reaction energy (kJ/mol) | kind |
|---|---|---|---|
| C=CO | 292 ± 1 | 39 ± 1 | [1,3] hydrogen shift |
| C=C=O.[H][H] | 358 ± 1 | 146 ± 1 | loss of hydrogen |
| C1CO1 | 367 ± 8 | 110 ± 1 |  |

From CO[Si](C)(C)C

| product | barrier (kJ/mol) | reaction energy (kJ/mol) | kind |
|---|---|---|---|
| C=[Si](C)C.CO | 308 ± 2 | 327 ± 2 | loss of methanol |
| [CH2-][Si](C)(C)[OH+]C | 308 ± 2 | 302 ± 2 | [1,3] hydrogen shift |
| C=O.C[SiH](C)C | 338 ± 2 | 211 ± 2 | loss of formaldehyde |
| C.C=[Si](C)OC | 375 ± 2 | 220 ± 2 | loss of methane |
| C.C[Si]1(C)CO1 | 391 ± 2 | 173 ± 2 | loss of methane |

From CC12CC(=S)CN1C2

| product | barrier (kJ/mol) | reaction energy (kJ/mol) | kind |
|---|---|---|---|
| C=C(S)CC1(C)C=N1 | 245 ± 2 | 102 ± 2 |  |
| CC12C=C(S)CN1C2 | 257 ± 2 | 15 ± 2 | [1,3] hydrogen shift |
| CC12CC(S)=CN1C2 | 263 ± 2 | 11 ± 2 | [1,3] hydrogen shift |
| C=C1CNCC(=S)C1 | 297 ± 2 | -23 ± 2 |  |
| CC1=CC(=S)CNC1 | 311 ± 3 | -69 ± 2 |  |
| CC1C=NCC(=S)C1 | 408 ± 2 | -62 ± 2 |  |

From CC(=O)O.CSC(C)=O

| product | barrier (kJ/mol) | reaction energy (kJ/mol) | kind |
|---|---|---|---|
| CSC(C)(O)OC(C)=O | 69 ± 3 | 8 ± 3 | addition |